Calculated reactions (gas phase, electronic energies; relative to separate molecules)

Start: C[C@]12CC[C@H](CC1=S)O[C@@H]2O
- CC1=C(S)CC(OC=O)CC1: activation energy 31.2 ± 0.8 kcal/mol
- C[C@]1(C=O)CC[C@@H](O)CC1=S: activation energy 43.5 ± 0.8 kcal/mol
- C[C@]12CC[C@@H]3C[C@@]1(S)O[C@H]2O3: activation energy 52.0 ± 0.8 kcal/mol
- CC1(C(O)O)CCC=CC1=S: activation energy 62.0 ± 0.8 kcal/mol
- CC1=CC[C@H](CC=S)O[C@@H]1O: activation energy 65.7 ± 2.1 kcal/mol
- CC1(C(O)O)CC=CCC1=S: activation energy 75.9 ± 0.8 kcal/mol
- C[C@H]1CC[C@@]2(C)C(=S)O[C@H]2O1: activation energy 95.2 ± 0.8 kcal/mol

Start: COCN1C=CS1.S=C1C=N1
- COCN1S[C@H]2[C@H]3N=C3S[C@H]21: activation energy 1.3 ± 0.8 kcal/mol  ([4+2] cycloaddition)

Start: CC=C=C(N)SC(C)=C=O
- CC(=S)C(=O)C(C)C#CN: activation energy 29.0 ± 0.7 kcal/mol  ([3,3] sigmatropic shift)
- CC(=S)C=O.CC=C=C=N: activation energy 61.6 ± 0.8 kcal/mol
- CC=C=C1NC2(O)[C-](C)[S+]12: activation energy 73.7 ± 0.7 kcal/mol

Start: C=CN1C=C(C)CCN1C=C
- C=C/N=C/C1(C)CC=NCC1: activation energy 33.3 ± 0.8 kcal/mol  ([3,3] sigmatropic shift)
- C=C=NCC/C(C)=C\N=C/C: activation energy 50.1 ± 0.8 kcal/mol
- C=C/N=C\C/C(C)=C\N=C/C: activation energy 55.5 ± 0.8 kcal/mol
- C=C/N=C\C(C)C/C=N/C=C: activation energy 65.9 ± 0.8 kcal/mol

Start: O=C=C=NSS
- O=C=C(S)N=S: activation energy 28.5 ± 0.4 kcal/mol  ([1,3] shift of a group)

Start: C/C=C(C)/C(S)=C/C(C)C
- C/C=C(\C)C(=S)CC(C)C: activation energy 54.5 ± 0.7 kcal/mol
- C.C/C=C\C(=S)/C(C)=C/C: activation energy 65.4 ± 0.7 kcal/mol  (loss of methane)

Start: C[C@H]1O[C@]1(C)[C@H](N)S
- C[C@H]1O[C@]1(C)[C@H]([NH3+])[S-]: activation energy 31.2 ± 0.6 kcal/mol  ([1,3] hydrogen shift)
- C[C@H]1O[C@]1(C)C=N.S: activation energy 43.7 ± 0.6 kcal/mol  (loss of hydrogen sulfide)
- C[C@H]1O[C@H]1C.NC=S: activation energy 73.2 ± 0.6 kcal/mol

Start: O=C1NC=C1N1CC1
- N=CC(=C=O)N1CC1: activation energy 16.4 ± 0.6 kcal/mol  (ring opening)
- C=C/N=C1\CNC1=O: activation energy 44.9 ± 0.6 kcal/mol
- OC1=NC=C1N1CC1: activation energy 73.9 ± 0.6 kcal/mol  ([1,3] hydrogen shift)

Start: C=C(Cl)[C@]1(Cl)C[C@@H]1C
- C=CC/C(Cl)=C(/C)Cl: activation energy 51.2 ± 0.6 kcal/mol
- C/C=C\C(Cl)=C(/C)Cl: activation energy 59.7 ± 2.1 kcal/mol
- C#C[C@]1(Cl)C[C@@H]1C.Cl: activation energy 67.7 ± 0.6 kcal/mol  (loss of hydrogen chloride)
- C=C(Cl)C1=CC1C.Cl: activation energy 68.6 ± 0.6 kcal/mol  (loss of hydrogen chloride)

Start: NOC1CSN1.O/C(F)=C(/O)S
- NO[C@H]1CS[C@@](O)(F)[C@](O)(S)N1: activation energy 39.9 ± 0.9 kcal/mol

Start: C=C(CC)C(N)Br
- C=C(C=[NH2+])CC.[Br-]: activation energy 22.6 ± 0.5 kcal/mol  (dissociation)
- C=C(Br)C(N)CC: activation energy 80.8 ± 0.5 kcal/mol

Start: CC(C)c1ccco1.[CH2-][S+](C)C
- CC(C)C1=CC(C[S+](C)C)[CH-]O1: activation energy 43.4 ± 0.9 kcal/mol  (addition)
- CC(C)[C@]12C[C@H]1C=CO2.CSC: activation energy 45.5 ± 2.2 kcal/mol